Computed reactions, easiest found (gas phase, no zero-point energy; reactants and products apart; closed-shell steps only; from a machine-learned potential, ±0.7 kcal/mol)

Start: CN(CO)PC1=CC1(C)C

| product | barrier (kcal/mol) | reaction energy (kcal/mol) | kind |
|---|---|---|---|
| CC(C)=CC#[PH]N(C)CO | 30.9 | +18.2 | ring opening |
| C=O.CNPC1=CC1(C)C | 45.6 | +18.1 | loss of formaldehyde |
| CN1COC2(CC2(C)C)P1 | 52.0 | -28.3 |  |
| C.CC1=CC/1=P/N(C)CO | 80.9 | +18.8 | loss of methane |


Start: B[C@H](CC)[C@@](N)(C=N)CC

| product | barrier (kcal/mol) | reaction energy (kcal/mol) | kind |
|---|---|---|---|
| CCC(=N)C([BH2-]C#[NH+])CC.[H][H] | 93.4 | +17.3 | loss of hydrogen |
| BC(CC)C(=N)C=N.CC | 99.9 | +14.3 | loss of ethane |


Start: CN(CO)C(C)(C)O

| product | barrier (kcal/mol) | reaction energy (kcal/mol) | kind |
|---|---|---|---|
| CC(C)=O.CNCO | 40.3 | +10.5 | loss of acetone |
| C=O.CNC(C)(C)O | 40.3 | +18.6 | loss of formaldehyde |
| C=C(C)N(C)CO.O | 53.0 | +14.4 | loss of water |
| C.CC(=O)N(C)CO | 72.2 | -6.9 | loss of methane |
| CC(C)=NCO.CO | 104.0 | +20.6 | loss of methanol |


Start: FC1C=CC=C1Br

| product | barrier (kcal/mol) | reaction energy (kcal/mol) | kind |
|---|---|---|---|
| FC1=C(Br)C=CC1 | 32.2 | -3.5 | [1,5] hydrogen shift |
| FC1=CC=CC1Br | 34.7 | -2.7 | [1,5] hydrogen shift |
| FC1(Br)C=CC=C1 | 51.3 | -1.6 | [1,5] shift of a group |
| FC1C=CC(Br)=C1 | 53.6 | -0.6 | [1,5] shift of a group |


Start: CC1C=C=C(C(C)(S)S)CO1

| product | barrier (kcal/mol) | reaction energy (kcal/mol) | kind |
|---|---|---|---|
| C[C@H]1C=C[C@]2(CO1)S[C@]2(C)S | 13.8 | -43.3 |  |
| C#CC(=C)C(C)(S)S.CC=O | 33.8 | +0.9 | retro-[4+2] cycloaddition |
| C/C=C\C#CC(C)(S)S.C=O | 35.4 | +5.6 | retro-[4+2] cycloaddition |
| CC(=S)C1=C=CC(C)OC1.S | 46.3 | +10.4 | loss of hydrogen sulfide |


Start: CC1(F)BO1.OC(O)=CCP

| product | barrier (kcal/mol) | reaction energy (kcal/mol) | kind |
|---|---|---|---|
| C[C@](F)(BO)[C@H](CP)C(=O)O | 15.9 | -69.5 |  |